Calculated reactions (gas phase, electronic energies; products apart; closed-shell steps only)

COC(=O)[C@@H:1](c1ccccc1)[C@@H:2]1C[O:3]1 → COC(=O)/[C:1](c1ccccc1)=[CH:2]/C[OH:3] (rearrangement): broken C1–H4, C2–O3; formed O3–H4; ΔE -50 ± 2 kJ/mol, activation energy 240 ± 2 kJ/mol

COC(=O)[C@@H](c1ccccc1)[C@@H:1]1[CH2:2][O:3]1 → COC(=O)C(c1ccccc1)[CH2:1][CH:2]=[O:3] (rearrangement): broken C1–O3, C2–H4; formed C1–H4; ΔE -100 ± 2 kJ/mol, activation energy 254 ± 9 kJ/mol

O=[C:2]([CH:1](c1ccccc1)c1ccncc1)[NH2:3] → O=[C:2]=[NH:3].c1ccc([CH2:1]c2ccncc2)cc1 (loss of isocyanic acid): broken C1–C2, N3–H4; formed C1–H4; ΔE 61 ± 5 kJ/mol, activation energy 356 ± 5 kJ/mol